Lowest calculated barriers found (electronic energies, gas phase; products apart; closed-shell steps only)

CCC(Cl)C1(S)CNC1

| product | barrier (kJ/mol) | reaction energy (kJ/mol) | kind |
|---|---|---|---|
| C/C=C/C1(S)CNC1.Cl | 223 ± 3 | 84 ± 3 | loss of hydrogen chloride |
| CCC(Cl)C(=S)CNC | 275 ± 3 | -21 ± 3 |  |
| CCC(Cl)=C1CNC1.S | 316 ± 9 | 92 ± 3 | loss of hydrogen sulfide |
| CCC(Cl)C1=CNC1.S | 331 ± 9 | 97 ± 3 | loss of hydrogen sulfide |
| CCCCl.S=C1CNC1 | 344 ± 3 | 96 ± 3 |  |

* * *

N[C@@H](O)[C@@H]1ON=C[C@@]1(Cl)CBr

| product | barrier (kJ/mol) | reaction energy (kJ/mol) | kind |
|---|---|---|---|
| N.O=C[C@@H]1ON=C[C@@]1(Cl)CBr | 187 ± 3 | 62 ± 3 | loss of ammonia |
| N=C[C@@H]1ON=C[C@@]1(Cl)CBr.O | 246 ± 3 | 68 ± 3 | loss of water |

* * *

BNC(=C/CC)/C(F)=C\C#C

| product | barrier (kJ/mol) | reaction energy (kJ/mol) | kind |
|---|---|---|---|
| BNC1=C(F)C=C=CC1CC | 162 ± 3 | 34 ± 3 | ring closure (ring of 6) |